Computed reactant, transition state and product (electronic energies, gas phase; machine-learned potential, ±0.6 kcal/mol)

N=CC1CCSCS1 → N/C=C\CCSC=S

17
reactant, positions in Å
N 0.8 0.6 -1.9
C 1.4 -0.0 -1.0
C 0.8 -0.9 -0.0
C -0.7 -1.2 -0.3
C -1.7 0.0 -0.1
S -1.7 0.6 1.6
C 0.1 1.1 1.7
S 1.2 -0.4 1.6
H 1.4 1.2 -2.5
H 2.5 0.1 -0.9
H 1.3 -1.9 -0.1
H -0.8 -1.5 -1.3
H -1.0 -2.0 0.4
H -2.7 -0.3 -0.3
H -1.4 0.8 -0.7
H 0.2 1.5 2.7
H 0.3 1.8 1.0

17
transition state, 38.8 kcal/mol above the reactant
N 0.9 1.2 -1.0
C 1.4 -0.0 -0.9
C 0.7 -1.0 -0.1
C -0.7 -1.3 -0.2
C -1.7 -0.1 -0.1
S -1.7 0.7 1.5
C 0.1 1.0 1.6
S 1.1 -0.3 1.6
H 1.5 1.9 -1.3
H 2.5 -0.2 -1.2
H 1.3 -2.0 -0.1
H -0.9 -1.8 -1.2
H -1.0 -2.0 0.5
H -2.7 -0.5 -0.2
H -1.5 0.6 -0.9
H 0.4 1.9 2.1
H 0.4 1.4 -0.1

17
product, 22.4 kcal/mol relative to the reactant
N 1.0 1.3 -1.1
C 1.3 -0.0 -1.3
C 0.7 -1.1 -0.9
C -0.6 -1.3 -0.2
C -1.6 -0.1 -0.1
S -1.5 1.1 1.2
C -0.2 0.9 2.3
S 1.1 -0.2 2.4
H 1.7 2.0 -1.2
H 2.3 -0.1 -1.8
H 1.2 -2.1 -1.2
H -1.2 -2.1 -0.7
H -0.4 -1.7 0.8
H -2.6 -0.5 -0.0
H -1.5 0.4 -1.0
H -0.3 1.7 3.0
H 0.4 1.5 -0.3

Changing bonds at start, saddle and product (Å; atoms numbered as listed): C3–S8 1.82, 1.96, 3.46; C7–H17 1.09, 1.71, 2.72; N1–H17 3.17, 1.10, 1.01